Computed reactions, easiest found (gas phase, no zero-point energy; reactants and products apart; ±0.6 kcal/mol)

{"reactant": "C/N=C/OC.CBC", "reactions_kcal_mol": [{"product": "C[N+]1=COC[B-]1(C)C.[H][H]", "barrier": 30.6, "reaction_energy": -19.0}, {"product": "C/N=C(/OC)B(C)C.[H][H]", "barrier": 33.2, "reaction_energy": 3.6}]}